Computed reactions, easiest found (gas phase, no zero-point energy; products apart)

C=CN[C@@H](N)[C@H](S)CCC

| product | barrier (kcal/mol) | reaction energy (kcal/mol) | kind |
|---|---|---|---|
| CC=N.CCCC(S)C=N | 47.1 ± 0.7 | 14.8 ± 0.7 |  |
| C=C/N=C/C(S)CCC.N | 53.7 ± 0.7 | 13.2 ± 0.7 | loss of ammonia |
| C=CN/C=C(/S)CCC.N | 71.4 ± 0.7 | 14.7 ± 0.7 | loss of ammonia |
| C=CNC(N)/C=C/CC.S | 73.2 ± 0.7 | 22.2 ± 0.7 | loss of hydrogen sulfide |
| C=CNCN.CCCC=S | 82.3 ± 0.7 | 26.4 ± 0.7 |  |
| CC[C@@H]1[C@@H](S)[C@H](N)N[C@@H]1C | 85.8 ± 0.8 | -13.1 ± 0.7 |  |


OC1=NC(Cl)CN1O

| product | barrier (kcal/mol) | reaction energy (kcal/mol) | kind |
|---|---|---|---|
| ON1CC=NC1(O)Cl | 32.5 ± 0.6 | 9.6 ± 0.6 | [1,3] shift of a group |
| O=C1NC(Cl)CN1O | 42.9 ± 0.6 | -15.3 ± 0.6 | [1,3] hydrogen shift |
| O.OC1=NCC(Cl)=N1 | 55.9 ± 2.1 | -28.1 ± 0.6 | loss of water |
| O.OC1=NC(Cl)C=N1 | 59.3 ± 0.6 | -23.3 ± 0.6 | loss of water |
| O[C@@]12N[C@H](Cl)CN1O2 | 70.0 ± 0.6 | 12.2 ± 0.6 |  |


C=CN/C(=N\C)C(C)CNC

| product | barrier (kcal/mol) | reaction energy (kcal/mol) | kind |
|---|---|---|---|
| C=N[C@@]1([C@H](C)CNC)N[C@H]1C | 54.8 ± 0.8 | 15.0 ± 0.8 |  |
| C/C=N/C(=N\C)C(C)CNC | 68.3 ± 0.8 | -2.7 ± 0.8 | [1,3] hydrogen shift |
| CC=N.CN=C=C(C)CNC | 72.3 ± 0.8 | 31.4 ± 0.8 |  |